Computed reactions, easiest found (gas phase, no zero-point energy; reactants and products apart; closed-shell steps only; from a machine-learned potential)

Start: C=C(S)C(C)(N)Br
  Br.C=C(N)C(=C)S   barrier 0.90 ± 0.02 eV   ΔE = 0.90 ± 0.02 eV
  CC(=N)C(C)(S)Br   barrier 2.24 ± 0.02 eV   ΔE = 0.01 ± 0.02 eV
  C=C(SBr)C(C)N   barrier 2.38 ± 0.09 eV   ΔE = 0.26 ± 0.02 eV
  CC(=S)C(C)(N)Br   barrier 2.47 ± 0.02 eV   ΔE = -0.17 ± 0.02 eV
  C/C([NH-])=C(/C)[SH+]Br   barrier 2.64 ± 0.02 eV   ΔE = 0.98 ± 0.02 eV

Start: C#CC(S)SN.F/C(Cl)=C1/CN1
  NSC(S)=C=C[C@](F)(Cl)[C@H]1CN1   barrier 1.53 ± 0.04 eV   ΔE = -2.04 ± 0.04 eV

Start: C[CH+]C(C)CO
  C[C@H]1C[OH+][C@@H]1C   barrier 0.04 ± 0.01 eV   ΔE = -0.55 ± 0.01 eV
  CC(C)C1C[OH+]1   barrier 0.27 ± 0.01 eV   ΔE = -0.05 ± 0.01 eV
  CC[C+](C)CO   barrier 0.33 ± 0.01 eV   ΔE = -0.44 ± 0.01 eV

Start: C=CC(C)(O)SCC
  C/C=C(\C)O.CC=S   barrier 1.67 ± 0.02 eV   ΔE = 0.76 ± 0.02 eV
  C/C=C(/C)O.CC=S   barrier 1.72 ± 0.02 eV   ΔE = 0.72 ± 0.02 eV
  C=CC(C)=O.CCS   barrier 1.88 ± 0.02 eV   ΔE = 0.37 ± 0.02 eV
  C=CC(=C)SCC.O   barrier 3.24 ± 0.02 eV   ΔE = 0.51 ± 0.02 eV
  C.C=CC(=O)SCC   barrier 3.83 ± 0.03 eV   ΔE = -0.01 ± 0.02 eV

Start: C=CC(C)(C)N(C)C
  C=NC.CC=C(C)C   barrier 1.96 ± 0.02 eV   ΔE = 0.45 ± 0.02 eV
  C=[C-]C(C)(C)[NH+](C)C   barrier 2.78 ± 0.02 eV   ΔE = 2.69 ± 0.02 eV
  CC1CN(C)C1(C)C   barrier 4.07 ± 0.02 eV   ΔE = -0.23 ± 0.02 eV
  CN1CCCC1(C)C   barrier 4.49 ± 0.02 eV   ΔE = -0.93 ± 0.02 eV

Start: FC12OCN1O2
  C=NOC(=O)F   barrier 0.98 ± 0.02 eV   ΔE = -1.89 ± 0.02 eV
  O=CNC(=O)F   barrier 1.29 ± 0.02 eV   ΔE = -4.27 ± 0.02 eV
  O=C(F)N1CO1   barrier 1.68 ± 0.09 eV   ΔE = -0.94 ± 0.02 eV

Start: O=C=C=C(Cl)C(=O)C1CS1
  O=C=C=C(Cl)C(=O)/C=C/S   barrier 2.19 ± 0.09 eV   ΔE = -0.07 ± 0.03 eV
  O=C=C=C(Cl)C(=O)CC=S   barrier 2.33 ± 0.03 eV   ΔE = 0.13 ± 0.03 eV
  O=C=C=C(Cl)C(=O)/C=C\S   barrier 2.33 ± 0.09 eV   ΔE = -0.14 ± 0.03 eV
  C=C(S)C(=O)C(Cl)=C=C=O   barrier 2.58 ± 0.09 eV   ΔE = 0.10 ± 0.03 eV
  O=C=C1SC[C@H]2C(=O)[C@@]12Cl   barrier 2.81 ± 0.09 eV   ΔE = 0.11 ± 0.03 eV
  O=C=C=C(Cl)/C(O)=C1\CS1   barrier 3.25 ± 0.03 eV   ΔE = 0.36 ± 0.03 eV
  C1=CS1.O=C=CC(Cl)=C=O   barrier 3.39 ± 0.03 eV   ΔE = 2.70 ± 0.03 eV

Start: COc1nnsc1C
  Cc1sn[n+](C)c1[O-]   barrier 2.73 ± 0.03 eV   ΔE = -0.19 ± 0.02 eV
  COC1=CCSN=N1   barrier 3.44 ± 0.09 eV   ΔE = 1.29 ± 0.02 eV
  C=C1SNN=C1OC   barrier 4.45 ± 0.02 eV   ΔE = 0.83 ± 0.03 eV

Start: NCC1COO1
  C=O.NCC=O   barrier 1.15 ± 0.09 eV   ΔE = -2.31 ± 0.02 eV
  N/C=C/COO   barrier 2.75 ± 0.02 eV   ΔE = -0.42 ± 0.02 eV

Start: CCCC(Br)(/C=C(\C)O)OC
  Br.CCC/C(=C\C(C)=O)OC   barrier 0.68 ± 0.03 eV   ΔE = 0.10 ± 0.03 eV
  Br.C=C(O)/C=C(/CCC)OC   barrier 0.90 ± 0.03 eV   ΔE = 0.71 ± 0.03 eV
  C=O.CCC/C(Br)=C/C(C)O   barrier 2.43 ± 0.03 eV   ΔE = 0.73 ± 0.03 eV
  C.CCCC(Br)(C=C=O)OC   barrier 4.19 ± 0.03 eV   ΔE = 0.60 ± 0.03 eV
  CO[C@]1(Br)CCC[C@@H]1[C@H](C)O   barrier 4.55 ± 0.04 eV   ΔE = -0.65 ± 0.03 eV

Start: C/C=C/C(O)(OC)SC(F)F
  C/C=C/C(=O)OC.FC(F)S   barrier 1.06 ± 0.03 eV   ΔE = -0.36 ± 0.03 eV
  CC/C=C(/O)OC.FC(F)=S   barrier 1.60 ± 0.03 eV   ΔE = 0.71 ± 0.03 eV
  CO/C(O)=C\C(C)F.FC=S   barrier 1.93 ± 0.03 eV   ΔE = 0.80 ± 0.03 eV
  CC[C@H]1O[C@]1(OC)SC(F)F   barrier 2.94 ± 0.03 eV   ΔE = 0.51 ± 0.03 eV
  CC=C=C(OC)SC(F)F.O   barrier 3.29 ± 0.03 eV   ΔE = 1.42 ± 0.03 eV

Start: C=C(N)C1=CCC=C1
  C=C(N)C1=CC=CC1   barrier 1.29 ± 0.03 eV   ΔE = -0.03 ± 0.02 eV
  NC1=C2C=CCC2C1   barrier 2.17 ± 0.03 eV   ΔE = 1.10 ± 0.02 eV
  CC(=N)C1=CCC=C1   barrier 2.76 ± 0.02 eV   ΔE = -0.14 ± 0.02 eV